Calculated start, saddle point and product (gas phase, electronic energies; ±3 kJ/mol)

C=NO/C(=C\CP)CCC → C#N.CCCC(=O)CCP (loss of hydrogen cyanide)

Reactant (Å):
C 1.6 -1.6 1.8
N 1.2 -0.6 2.6
O 0.5 0.5 1.9
C -0.1 0.2 0.7
C 0.5 0.6 -0.4
C 1.9 1.3 -0.4
P 3.1 0.1 -1.2
C -1.4 -0.5 0.8
C -2.2 -0.7 -0.5
C -2.9 0.7 -0.9
H 1.3 -1.7 0.8
H 2.1 -2.3 2.3
H 0.0 0.5 -1.4
H 2.2 1.5 0.6
H 1.8 2.2 -1.0
H 2.6 0.2 -2.5
H 4.1 1.1 -1.4
H -1.2 -1.5 1.2
H -2.0 -0.0 1.6
H -3.0 -1.4 -0.3
H -1.6 -1.0 -1.3
H -3.5 1.0 -0.1
H -2.1 1.4 -1.0
H -3.4 0.5 -1.8

Transition state (Å), 75 kJ/mol above it:
C 1.8 -1.4 1.8
N 1.4 -0.7 2.7
O 0.2 0.7 1.9
C -0.2 0.2 0.8
C 0.6 0.2 -0.3
C 1.9 1.0 -0.4
P 3.3 -0.0 -1.1
C -1.6 -0.6 0.8
C -2.4 -0.5 -0.5
C -2.8 0.9 -0.8
H 1.4 -1.2 0.7
H 2.5 -2.2 1.8
H 0.2 -0.3 -1.2
H 2.1 1.3 0.6
H 1.7 1.9 -1.0
H 2.8 -0.1 -2.4
H 4.1 1.0 -1.4
H -1.3 -1.6 1.1
H -2.1 -0.1 1.6
H -3.3 -1.1 -0.3
H -1.8 -0.9 -1.3
H -3.3 1.4 -0.0
H -1.9 1.6 -1.0
H -3.4 1.0 -1.7

Product (Å), at -197 kJ/mol:
C 2.3 -2.9 1.4
N 1.3 -2.9 1.9
O -0.2 1.7 1.4
C -0.4 0.7 0.8
C 0.6 0.1 -0.1
C 1.9 0.8 -0.1
P 3.3 -0.1 -0.9
C -1.7 -0.1 1.0
C -2.5 -0.2 -0.3
C -2.8 1.1 -1.0
H 0.7 -0.9 0.2
H 3.3 -2.8 0.9
H 0.2 0.1 -1.1
H 2.2 1.0 1.0
H 1.8 1.8 -0.5
H 2.8 -0.1 -2.2
H 4.2 0.9 -1.0
H -1.5 -1.1 1.4
H -2.3 0.5 1.7
H -3.4 -0.8 -0.1
H -1.9 -0.9 -1.0
H -3.3 1.7 -0.3
H -1.9 1.6 -1.2
H -3.4 1.0 -1.9

Changing bonds at start, saddle and product (Å; atoms numbered as listed): C1–H11 1.08, 1.15, 2.80; N2–O3 1.41, 2.06, 4.91; C5–H11 2.72, 1.86, 1.09